[1,3] hydrogen shift: 6 computed examples (gas phase, no zero-point energy; closed-shell steps only)

reaction energy, barrier in kcal/mol
CS(=O)C(C=O)/C=C/C(N)=O → CS(=O)C(C=O)/C=C/C(=N)O: 13.6 ± 0.8, 48.1 ± 0.8
C=CC(C=C)C=O → C=CC(C=C)=CO: -1.4 ± 0.3, 64.7 ± 0.3
O=C1CCPC1=S → OC1=CCPC1=S: -6.5 ± 0.5, 70.9 ± 0.5
CC(=O)COCOCc1ccco1 → C/C(O)=C\OCOCc1ccco1: 13.5 ± 0.5, 71.2 ± 0.5
O=C(Br)CC(F)(F)F → O/C(Br)=C\C(F)(F)F: 17.9 ± 0.6, 75.9 ± 0.6
O=CC(/C=C/B(O)O)C(F)F → O=C/C(=C/CB(O)O)C(F)F: -5.6 ± 0.8, 81.4 ± 0.8